Computed reactant, transition state and product (gas phase, electronic energies; ±3 kJ/mol)

CC(S)(Cl)C(=O)C(=O)Cl → CC(S)(Cl)C(=O)Cl.[C-]#[O+] (loss of carbon monoxide)

Reactant (Å):
C 0.23 1.12 1.10
C 0.63 0.04 0.12
S 1.81 -1.16 0.81
Cl 1.46 0.76 -1.29
C -0.61 -0.73 -0.35
O -1.29 -1.35 0.42
C -1.03 -0.67 -1.82
O -0.82 -1.49 -2.63
Cl -1.98 0.79 -2.12
H 1.12 1.63 1.46
H -0.43 1.84 0.61
H -0.30 0.67 1.94
H 0.95 -1.64 1.72

Transition state (Å), 114 kJ/mol above it:
C 0.18 1.22 1.08
C 0.53 0.14 0.08
S 1.68 -1.11 0.72
Cl 1.36 0.81 -1.34
C -0.73 -0.62 -0.36
O -1.39 -1.31 0.35
C -0.52 -1.16 -1.87
O -0.61 -1.78 -2.81
Cl -1.87 0.81 -1.48
H 1.10 1.68 1.44
H -0.45 1.97 0.61
H -0.35 0.77 1.92
H 0.82 -1.60 1.63

Product (Å), at -17 kJ/mol:
C 0.25 1.37 1.25
C 0.32 0.30 0.16
S 1.38 -1.10 0.62
Cl 1.08 1.00 -1.29
C -1.11 -0.17 -0.12
O -1.60 -1.14 0.36
C -0.17 -1.97 -2.64
O 0.42 -2.64 -3.33
Cl -2.07 0.94 -1.09
H 1.25 1.71 1.48
H -0.36 2.21 0.91
H -0.19 0.94 2.15
H 0.53 -1.61 1.52

Bond lengths, start to saddle to product (Å; atoms in order): C5–C7 1.53, 1.62, 3.23; C7–Cl9 1.77, 2.42, 3.81; C5–Cl9 2.71, 2.14, 1.76